Calculated barriers (gas phase, electronic energies; relative to separate molecules; machine-learned potential)

reactant: C#CCC=O.[SiH4]
product: C#CCCO[SiH3]
barrier: 142 ± 2 kJ/mol

reactant: C#CCC=O.[SiH4]
product: C=C1CC1O[SiH3]
barrier: 148 ± 2 kJ/mol


reactant: CC#CC(C)=O.[SiH4]
product: CC=C=C(C)O[SiH3]
barrier: 134 ± 2 kJ/mol

reactant: CC#CC(C)=O.[SiH4]
product: C/C=C(\[SiH3])C(C)=O
barrier: 185 ± 2 kJ/mol

reactant: CC#CC(C)=O.[SiH4]
product: CC(O)=C=C(C)[SiH3]
barrier: 215 ± 2 kJ/mol


reactant: C=CCC(C)=O.[SiH4]
product: C=CCC(C)O[SiH3]
barrier: 152 ± 2 kJ/mol

reactant: C=CCC(C)=O.[SiH4]
product: CC(=O)CCC[SiH3]
barrier: 206 ± 2 kJ/mol

reactant: C=CCC(C)=O.[SiH4]
product: CC(=O)CC(C)[SiH3]
barrier: 212 ± 2 kJ/mol

reactant: C=CCC(C)=O.[SiH4]
product: C[C@@H]1C[C@@H]([SiH3])CO1
barrier: 254 ± 2 kJ/mol


reactant: COC(=O)C(C)=O.[SiH4]
product: COC(=O)C(C)O[SiH3]
barrier: 150 ± 2 kJ/mol

reactant: COC(=O)C(C)=O.[SiH4]
product: CO[C@@]1(O[SiH3])O[C@H]1C
barrier: 153 ± 2 kJ/mol

reactant: COC(=O)C(C)=O.[SiH4]
product: CC(=O)C=O.CO[SiH3]
barrier: 159 ± 2 kJ/mol

reactant: COC(=O)C(C)=O.[SiH4]
product: COC(O[SiH3])C(C)=O
barrier: 169 ± 2 kJ/mol

reactant: COC(=O)C(C)=O.[SiH4]
product: CO/C(O)=C(\C)O[SiH3]
barrier: 231 ± 9 kJ/mol


reactant: O=CCCl.[SiH4]
product: [SiH3]OCCCl
barrier: 139 ± 2 kJ/mol

reactant: O=CCCl.[SiH4]
product: CC=O.[SiH3]Cl
barrier: 291 ± 1 kJ/mol

reactant: O=CCCl.[SiH4]
product: O=CC([SiH3])Cl.[H][H]
barrier: 305 ± 2 kJ/mol


reactant: O=CCc1cccs1.[SiH4]
product: [SiH3]OCCc1cccs1
barrier: 140 ± 3 kJ/mol

reactant: O=CCc1cccs1.[SiH4]
product: O=CCC1([SiH3])C=CCS1
barrier: 187 ± 3 kJ/mol

reactant: O=CCc1cccs1.[SiH4]
product: O=CC[C@@H]1C=C[C@@H]([SiH3])S1
barrier: 190 ± 3 kJ/mol